Calculated relative energies of isomers, eV (electronic energies, gas phase; best shapes found)

isomer,energy
NC(=O)CC1=C[SiH2]NC1,0.00
C=C1CN[SiH2]/C1=C(\N)O,0.85 ± 0.03
C=C1CN[SiH2]/C1=C(/N)O,0.89 ± 0.03
NC1(O)CC2=C1[SiH2]NC2,1.71 ± 0.03

---

isomer,energy
CN=C=CB(N)C=N,0.00
C=NC1=CB(N)C1N,0.34 ± 0.02
C=N/C(=C/B=N)CN,0.59 ± 0.02
C=N[C@@]12CB(N)[C@@H]1N2,0.91 ± 0.02
C=NC(/C=B/N)=C/N,1.19 ± 0.02
C=N/C(C=BN)=C\N,1.35 ± 0.02
N[B-]1=CC2=NC[NH2+]C12,1.39 ± 0.02

---

isomer,energy
CCC1=NC2(C=N1)CN2,0.00
CCC1=NC2CNC2=N1,0.33 ± 0.03
CCC1=NC2NCC2=N1,0.59 ± 0.03
CCC1=N[C@@]23CN2[C@H]3N1,0.91 ± 0.03
CCC1=N[C@@H]2N3C[C@@]23N1,1.11 ± 0.03

---

isomer,energy
C=C([O-])CO,0.00
C/C([O-])=C/O,0.16 ± 0.01
[O-]/C=C\CO,0.18 ± 0.01
CC(=O)C[O-],0.46 ± 0.01
C=C(O)[CH-]O,1.83 ± 0.01
[CH-]=C(O)CO,1.99 ± 0.01

---

isomer,energy
CB1NC(F)CN1N,0.00
CBNC(F)/C=N/N,1.49 ± 0.02
CBN/C(F)=C\NN,2.09 ± 0.02

---

isomer,energy
[C-]#[N+]CCN(C)C#CSN,0.00
CN(CC1C=N1)C(N)=C=S,0.22 ± 0.03
CN(C#CSN)CC1C=N1,0.91 ± 0.03